Isomers, calculated energies in kcal/mol (electronic energies, gas phase; best shapes found; ±0.6 kcal/mol)

isomer,energy
CC(O)/C(=N/CCO)C(=O)F,0
C[C@H](O)C1=NCOCO[C@@H]1F,11
C=N/C(=C(/F)OCO)C(C)O,27

isomer,energy
CCCCC1(C)CCP1,0
CCCC/C(C)=P\CC,1
CCC/C=C(/C)PCC,1

isomer,energy
BN1CCC(CC)C1,0
CCC1(C)BN(C)C1,14
BN(C)CC(=C)CC,15
BN(C)[C@H]1C[C@H]1CC,24

isomer,energy
[SiH3]C1=CCC(Br)CN1,0
C[C@H]1[C@@H](Br)C=N[C@@H]1[SiH3],2
N=CC(Br)C/C=C/[SiH3],16
N=CC(Br)C/C=C\[SiH3],17
N=C[C@H](Br)[C@@H]1C[C@H]1[SiH3],21
C=CC([SiH3])N/C=C/Br,30